Lowest calculated barriers found (electronic energies, gas phase; relative to separate molecules; closed-shell steps only; from a machine-learned potential)

C=CC=C.CS(=O)(=O)CS
* C=CC(C)SCS(C)(=O)=O, ΔE = -0.93 ± 0.03 eV, barrier 1.73 ± 0.09 eV  (addition)
* C=CC(C)OS(C)(=O)=CS, ΔE = 1.18 ± 0.03 eV, barrier 2.50 ± 0.03 eV  (addition)
* C=CCCOS(=C)(=O)CS, ΔE = 1.51 ± 0.03 eV, barrier 2.91 ± 0.04 eV  (addition)
* C=C/C=C\S(C)(=O)(O)CS, ΔE = 2.42 ± 0.03 eV, barrier 3.70 ± 0.03 eV  (addition)
C=CC=C.SCc1ccc(Cl)cc1
* SCC1=CC=C(Cl)[C@@H]2CC=CC[C@H]12, ΔE = -0.51 ± 0.04 eV, barrier 1.57 ± 0.04 eV  ([4+2] cycloaddition)
* C=CCCSCc1ccc(Cl)cc1, ΔE = -0.90 ± 0.04 eV, barrier 2.33 ± 0.04 eV  (addition)
C=CC=C.CS(=O)CS
* C/C=C\CSCS(C)=O, ΔE = -0.95 ± 0.03 eV, barrier 1.31 ± 0.03 eV  (addition)
* C=CC(C)O[S+](C)[CH-]S, ΔE = 0.44 ± 0.03 eV, barrier 2.72 ± 0.03 eV  (addition)
* C=CC(C)O[S+]([CH2-])CS, ΔE = 0.60 ± 0.03 eV, barrier 2.78 ± 0.03 eV  (addition)
C=CC=C.SCBr
* C/C=C\CSCBr, ΔE = -1.06 ± 0.02 eV, barrier 1.33 ± 0.02 eV  (addition)
* C=CC(C)SCBr, ΔE = -1.06 ± 0.02 eV, barrier 1.71 ± 0.09 eV  (addition)
* C/C=C/CSCBr, ΔE = -1.10 ± 0.02 eV, barrier 1.97 ± 0.02 eV  (addition)
* C=CCCSCBr, ΔE = -0.91 ± 0.02 eV, barrier 2.32 ± 0.02 eV  (addition)
C=CC=C.SCC1CC1
* C=CC(C)SCC1CC1, ΔE = -0.92 ± 0.03 eV, barrier 1.80 ± 0.09 eV  (addition)
* C=C[C@@H](C)[C@@H](S)C1CC1, ΔE = -0.94 ± 0.03 eV, barrier 2.16 ± 0.09 eV  (addition)
* C=CCCSCC1CC1, ΔE = -0.79 ± 0.03 eV, barrier 2.19 ± 0.03 eV  (addition)
* C/C=C\CC1(CS)CC1, ΔE = -0.99 ± 0.03 eV, barrier 2.50 ± 0.03 eV  (addition)
* C=CCCC1(CS)CC1, ΔE = -0.88 ± 0.03 eV, barrier 3.74 ± 0.03 eV  (addition)
C=C/C=C\OC.SCCCl
* COC/C=C/CSCCCl, ΔE = -0.75 ± 0.03 eV, barrier 2.55 ± 0.03 eV  (addition)
* CO/C=C\[C@@H](C)[C@@H](Cl)CS, ΔE = -0.94 ± 0.03 eV, barrier 3.91 ± 0.03 eV  (addition)